Computed barriers for different R in [R]CC(=O)F with hydrogen cyanide (addition) (gas phase, no zero-point energy; relative to separate molecules; closed-shell steps only; lowest routes found; ±2 kJ/mol)

R = bromo: C#N.O=C(F)CBr → [C-]#[N+]C(O)(F)CBr

| R | barrier (kJ/mol) | reaction energy (kJ/mol) |
|---|---|---|
| methyl | 249 | +55 |
| H | 253 | +55 |
| dihydroxyboryl | 254 | +49 |
| bromo | 254 | +51 |
| chloro | 261 | +49 |